Retro-[4+2] cycloaddition, calculated (gas phase, electronic energies; products apart; closed-shell steps only)

(barrier, reaction energy; kcal/mol)
CC1(F)CONC2=C1OC2 → C/C(F)=C1\OCC1=N.C=O: 17.4 ± 0.7, -20.7 ± 0.7
O=C1C=C=NC(=O)S1 → C#CN=C=O.O=C=S: 23.4 ± 0.6, -10.3 ± 0.6
C1=NCC2=CC1SNC2 → C=C1C=CC=NC1.N=S: 12.7 ± 0.6, 12.0 ± 2.1
O=C1C=C=NC(=O)S1 → N#CC=C=O.O=C=S: 7.9 ± 0.6, -30.4 ± 0.6
OC1=CCC(O)ON1 → C=CC(=N)O.O=CO: 21.9 ± 0.6, -37.0 ± 0.6
FC1=COC=C(P)S1 → C#CP.O=CC(F)=S: 57.7 ± 0.6, 32.6 ± 0.6
C1=COCC2CCNCC=12 → C#CC1=CCCNC1.C=O: 33.9 ± 0.7, 3.1 ± 0.7
CC1(F)CONC2=C1OC2 → C/C(F)=C1/OCC1=N.C=O: 17.4 ± 0.7, -20.8 ± 0.7
CC1NNC=C=C1C=O → CC=N.N=CC#CC=O: 31.3 ± 0.6, -1.0 ± 0.6
C=NCC1=NCCN(C)N1 → C=NC.C=NCC(=N)N=C: 45.8 ± 0.8, 21.2 ± 0.8
NC1=C(Cl)OC(=O)C(N)N1 → N=C(N)C(=O)Cl.NC=C=O: 69.7 ± 0.7, 26.0 ± 0.7
C1=NCC2=CC1SNC2 → C#N.C=C1C=CSNC1: 35.9 ± 0.7, -17.4 ± 0.6